Calculated relative energies of isomers, kJ/mol (gas phase, electronic energies; best shapes found)

isomer,energy
C[C@H]1CN[C@H](F)[C@@H]1N,0
C[C@@H](CF)[C@@H](N)C=N,72 ± 2
C[C-]1C[NH2+][C@H](F)[C@@H]1N,328 ± 2

---

isomer,energy
CC(=O)OC(C)C(C)=O,0
C=C(O)C(C)OC(C)=O,42 ± 2
CC(=O)O/C(C)=C(\C)O,55 ± 2
CC1=C(C)OC(C)(O)O1,59 ± 2
C=C1O[C@](C)(O)O[C@H]1C,73 ± 2
C=C1O[C@H](C)[C@](C)(O)O1,82 ± 2

---

isomer,energy
[OH+]=CCc1ccc(Cl)cc1,0
O=CCC1=C[CH+]C(Cl)=CC1,55 ± 3
OC1CC2=C1CC(Cl)=C[CH+]2,132 ± 3

---

isomer,energy
C=C(C(=O)C#N)C(C)CCl,0
C=C1[C@H](C)CO[C@@]1(Cl)C#N,24 ± 3
C=C(C)C(=C)C(O)(Cl)C#N,62 ± 3
C=C(C(Cl)=C=N)C(C)C=O,112 ± 3